Calculated reactions (gas phase, electronic energies; ±0.02 eV)

Start: C[C@H]1C=NC[C@@]1(C)Cl
- CC1=CN=CC1C.Cl: barrier 2.19 eV
- C=C1CN=CC1C.Cl: barrier 2.22 eV
- [C-]#[N+]CC(C)(Cl)CC: barrier 3.48 eV
- C.CC1(Cl)C=CN=C1: barrier 3.56 eV